Calculated reactions, lowest barriers found (electronic energies, gas phase; reactants and products apart; closed-shell steps only; machine-learned potential)

**CC[C@H](S)ON1C[C@]1(C)F**

| product | barrier (kcal/mol) | reaction energy (kcal/mol) | kind |
|---|---|---|---|
| CC1(F)CN1O.CCC=S | 45 ± 1 | 19 ± 1 |  |
| CC1(F)CN1.CCC(=O)S | 58 ± 2 | -34 ± 1 |  |
| C=C1CN1OC(S)CC.F | 64 ± 1 | 28 ± 1 | loss of hydrogen fluoride |


**FCC1C=CCC1**

| product | barrier (kcal/mol) | reaction energy (kcal/mol) | kind |
|---|---|---|---|
| C=C1C=CCC1.F | 62 ± 1 | 8 ± 1 | loss of hydrogen fluoride |
| F[C@H]1[C@@H]2CCC[C@H]12 | 75 ± 1 | 9 ± 1 |  |
| C1=CCC=C1.CF | 79 ± 1 | 22 ± 1 | loss of fluoromethane |


**C=CC/C=[O+]/[O-]**

| product | barrier (kcal/mol) | reaction energy (kcal/mol) | kind |
|---|---|---|---|
| C=CCC1OO1 | 17 ± 1 | -27 ± 1 | ring closure (ring of 3) |
| OOC1C=CC1 | 38 ± 1 | -17 ± 1 |  |
| C=C1CC1OO | 48 ± 1 | -6 ± 1 |  |


**CSNC1C=C1.N=C=C1OC1=O**

| product | barrier (kcal/mol) | reaction energy (kcal/mol) | kind |
|---|---|---|---|
| CSNC1=CC1N/C=C1\OC1=O | 28 ± 1 | -40 ± 1 | addition |


**C/C=N\C(=N)C=O**

| product | barrier (kcal/mol) | reaction energy (kcal/mol) | kind |
|---|---|---|---|
| C=C/N=C(\N)C=O | 29 ± 1 | -5 ± 1 | [1,5] hydrogen shift |
| C=CN1C(=N)C1O | 52 ± 1 | 34 ± 1 |  |


**CN(C)C1CCC=C1OC(F)(F)F**

| product | barrier (kcal/mol) | reaction energy (kcal/mol) | kind |
|---|---|---|---|
| CNC.FC(F)(F)OC1=CCC=C1 | 54 ± 1 | 17 ± 1 | loss of dimethylamine |
| C=NC.FC(F)(F)OC1=CCCC1 | 61 ± 1 | 15 ± 1 |  |
| CN(C)[C@]12CC[C@H]1[C@@H]2OC(F)(F)F | 86 ± 2 | 30 ± 1 |  |